Computed reactions, easiest found (electronic energies, gas phase; closed-shell steps only; from a machine-learned potential, ±0.6 kcal/mol)

reaction, reaction energy, barrier (kcal/mol)
C=C1ON/C1=C/C=C\O>>CC1=C(C=C=CO)NO1,+16.3,53.7